Computed reactions and their energies (electronic energies, gas phase; relative to separate molecules; machine-learned potential)

# CC(F)BO.O=C1OC=C2ONN12
1. CC(F)B(O)ONn1ccoc1=O; reaction energy -97.2 ± 0.9 kcal/mol
2. C[C@H](F)BO[C@]12COC(=O)N1NO2; reaction energy -38.6 ± 0.9 kcal/mol

---

# CN(C)/C(C=S)=C/O
1. CN(C)/C(C=O)=C/S; reaction energy -1.0 ± 0.6 kcal/mol
2. CN(C)C1=CSC1O; reaction energy 7.3 ± 0.6 kcal/mol
3. CN(C)C1(C=O)CS1; reaction energy -0.9 ± 0.6 kcal/mol
4. CN(C)C1=COC1S; reaction energy 25.6 ± 0.6 kcal/mol
5. CN(C)C(C=O)C=S; reaction energy 7.0 ± 0.6 kcal/mol

---

# CCC1=CC(Cl)=CC1
1. CCC1C=CC(Cl)=C1; reaction energy 2.8 ± 0.6 kcal/mol
2. CCC1=CCC(Cl)=C1; reaction energy 0.2 ± 0.6 kcal/mol
3. ClC1=CC2(CC1)CC2; reaction energy 11.8 ± 0.6 kcal/mol
4. C/C=C1\C=C(Cl)CC1; reaction energy -0.2 ± 0.6 kcal/mol

---

# C1=CC(c2ccco2)C1
1. C=C/C=C/c1ccco1; reaction energy -15.9 ± 0.4 kcal/mol

---

# N=C(NN)C1=C(Cl)N=CC1
1. N=C(NN)C1=CCN=C1Cl; reaction energy -3.2 ± 0.7 kcal/mol
2. NN/C(N)=C1/C=CN=C1Cl; reaction energy -10.1 ± 0.7 kcal/mol
3. N=C([N-]N)C1CC=[N+]=C1Cl; reaction energy 36.5 ± 2.1 kcal/mol
4. NNC1=NC12CCN=C2Cl; reaction energy 24.5 ± 0.7 kcal/mol

---

# C=C1C(=S)C1N.NC=C=C(N)F
1. N=C/C(CC1=C(S)C1N)=C(/N)F; reaction energy -51.9 ± 0.8 kcal/mol
2. NC(F)=C=CNC[C@H]1C(=S)[C@H]1N; reaction energy -27.6 ± 0.9 kcal/mol
3. C[C@]1(NC=C=C(N)F)C(=S)[C@@H]1N; reaction energy -31.2 ± 0.9 kcal/mol